Substitution at carbon, calculated (gas phase, electronic energies; relative to the pair in contact; products in contact; closed-shell steps only; from a machine-learned potential)

reaction energy in kcal/mol
CO.[C-]#CBr → CC#CBr.[OH-]: 6.2 ± 0.4
C=[N+]([O-])[O-].CC(=O)OC(F)(F)F → CC(=O)C[N+](=O)[O-].[O-]C(F)(F)F: -29.0 ± 0.9
C=[N+]([O-])[O-].CC(=O)OC(F)(F)F → C=[N+]([O-])OC(C)=O.[O-]C(F)(F)F: -18.8 ± 0.9
C=[N+]([O-])[O-].CBr → CC[N+](=O)[O-].[Br-]: -47.9 ± 0.6
C=[N+]([O-])[O-].CBr → C=[N+]([O-])OC.[Br-]: -14.0 ± 0.5